Loss of hydrogen: 6 computed examples (electronic energies, gas phase; products apart; closed-shell steps only; ±1.8 kJ/mol)

(barrier, reaction energy; kJ/mol)
OCC([SiH3])CO | O=CC([SiH3])CO.[H][H] | 380 | 90
OCC(CO)C(F)F | O=CC(CO)C(F)F.[H][H] | 408 | 111
OCC(F)CO | O[C@@H]1OC[C@H]1F.[H][H] | 476 | 165
CB(S)C=O | CB([S-])C#[O+].[H][H] | 166 | 92
N#CC(CO)CO | N#CC(C=O)CO.[H][H] | 406 | 113
OCC(F)CO | O=CC(F)CO.[H][H] | 397 | 118